Computed reactant, transition state and product (gas phase, no zero-point energy; machine-learned potential, ±3 kJ/mol)

C[C@@H]1SN(C)[C@@H]2C[C@@H]12 → C/C=C/C/C=[N+](/C)[S-]

19
reactant, positions in Å
C -1.097 2.034 -1.496
C -0.249 1.255 -0.515
S 0.783 -0.051 -1.442
N 0.555 -1.386 -0.209
C 1.836 -2.059 -0.001
C 0.159 -0.564 0.906
C -1.044 -0.322 1.781
C -0.959 0.274 0.381
H -1.677 2.786 -0.958
H -0.483 2.545 -2.236
H -1.782 1.369 -2.019
H 0.437 1.904 0.024
H 2.166 -2.515 -0.931
H 2.615 -1.377 0.356
H 1.679 -2.849 0.733
H 0.983 0.058 1.265
H -0.814 0.230 2.680
H -1.854 -1.031 1.872
H -1.578 -0.359 -0.249

19
transition state, 55 kJ/mol above the reactant
C -1.075 1.995 -1.531
C -0.367 1.192 -0.448
S 0.786 0.005 -1.279
N 0.583 -1.284 -0.061
C 1.807 -2.090 -0.080
C 0.421 -0.637 1.199
C -0.930 -0.239 1.673
C -1.297 0.347 0.353
H -1.677 2.779 -1.074
H -0.359 2.463 -2.204
H -1.724 1.347 -2.119
H 0.228 1.848 0.185
H 1.972 -2.468 -1.087
H 2.688 -1.515 0.229
H 1.670 -2.934 0.592
H 1.237 0.050 1.451
H -0.830 0.461 2.500
H -1.604 -1.049 1.933
H -1.854 -0.334 -0.286

19
product, -184 kJ/mol relative to the reactant
C -1.317 2.636 -0.863
C -0.824 1.320 -0.355
S 0.873 -1.800 -1.666
N 1.184 -1.406 -0.046
C 2.597 -1.435 0.351
C 0.297 -1.074 0.845
C -1.154 -1.014 0.550
C -1.617 0.337 0.067
H -0.913 3.461 -0.275
H -1.003 2.794 -1.895
H -2.403 2.687 -0.825
H 0.251 1.165 -0.359
H 2.984 -2.427 0.140
H 3.133 -0.713 -0.256
H 2.694 -1.201 1.408
H 0.669 -0.825 1.830
H -1.700 -1.272 1.460
H -1.379 -1.766 -0.210
H -2.693 0.475 0.043

Changing bonds at start, saddle and product (Å; atoms numbered as listed): C2-S3 1.91, 1.85, 3.79; C6-C8 1.49, 2.15, 2.50


O=C1CC1C(=O)N=C=S → O=C=C/C=C(\O)N=C=S

12
reactant, positions in Å
O -0.817 -2.436 -1.078
C -0.082 -1.503 -1.027
C 0.820 -0.565 -1.663
C 0.540 -0.471 -0.128
C -0.316 0.647 0.315
O -0.954 1.352 -0.423
N -0.336 0.795 1.719
C -0.877 1.591 2.458
S -1.506 2.549 3.506
H 1.804 -0.896 -1.965
H 0.366 0.228 -2.243
H 1.298 -0.808 0.565

12
transition state, 103 kJ/mol above the reactant
O 1.927 -2.196 -1.318
C 1.029 -1.517 -1.474
C -0.063 -0.673 -1.522
C 0.354 0.487 -0.659
C -0.328 0.376 0.535
O -1.125 -0.596 0.740
N -0.154 1.357 1.512
C -0.592 1.582 2.611
S -1.073 1.996 4.041
H -0.552 -0.580 -2.487
H -0.806 -1.090 -0.612
H 1.038 1.266 -0.939

12
product, -26 kJ/mol relative to the reactant
O 1.522 -2.620 -1.337
C 0.961 -1.625 -1.538
C 0.304 -0.498 -1.745
C 0.306 0.578 -0.737
C -0.259 0.424 0.471
O -0.910 -0.680 0.903
N -0.222 1.429 1.410
C -0.618 1.592 2.539
S -1.068 1.945 3.992
H -0.143 -0.377 -2.723
H -0.980 -1.284 0.153
H 0.762 1.529 -0.961

Bond lengths, start to saddle to product (Å; atoms in order): C2-C4 1.50, 2.27, 2.43; C3-H11 1.08, 1.25, 2.42; O6-H11 2.51, 1.48, 0.97